[1,5] shift of a group, calculated barrier and reaction energy (electronic energies, gas phase; closed-shell steps only; ±0.5 kcal/mol)

barrier, reaction energy in kcal/mol
C=C/C(CC)=N\C(Cl)OCF>>CCC(=C/CCl)/N=C/OCF  25.6  -8.2
CC1=CC(C)=C2CC1CO2>>CC1=CCC2(CO2)C(C)=C1  29.1  -28.9
COC1=CN=N[C@@H](O)[C@]1(O)Br>>CO[C@]1(O)C=NN=C[C@]1(O)Br  49.5  -2.1
COC(Cl)/C=C\C=N>>CO/C=C\C=C/NCl  50.5  28.0
C=C1NC1=C=CF>>C#CC1=C(CF)N1  76.8  17.3
O=C1OCC1c1ccccc1>>O=C1OCC=C2C=CC1C=C2  89.7  56.2